Computed reactions, easiest found (gas phase, no zero-point energy; relative to the pair in contact; products in contact; closed-shell steps only; ±0.6 kcal/mol)

Start: CC(C)c1ccco1.[Cl-]
1. CC(C)/C(Cl)=C\C=C/[O-]; barrier 58 kcal/mol, ΔE 29 kcal/mol
2. CC(C)=C=C/C=C\[O-].Cl; barrier 58 kcal/mol, ΔE 55 kcal/mol
3. CC(C)C#C/C=C\[O-].Cl; barrier 64 kcal/mol, ΔE 52 kcal/mol
4. CC(Cl)c1ccco1.[CH3-]; barrier 91 kcal/mol, ΔE 86 kcal/mol  (substitution at carbon)

---

Start: C#Cc1ccco1.[C-]#N
1. N#C/C=[C-]\c1ccco1; barrier 15 kcal/mol, ΔE -11 kcal/mol  (addition)
2. [CH-]=C(C#N)c1ccco1; barrier 20 kcal/mol, ΔE -5 kcal/mol  (addition)
3. [CH-]=C=C1C=CC(C#N)O1; barrier 26 kcal/mol, ΔE 19 kcal/mol  (addition)
4. [CH-]=C=C1OC=CC1C#N; barrier 34 kcal/mol, ΔE 24 kcal/mol  (addition)
5. C#C/C([O-])=C/C=C/C#N; barrier 43 kcal/mol, ΔE -23 kcal/mol

---

Start: [CH2-]C#N.c1ccoc1
1. CC#N.[c-]1ccco1; barrier 14 kcal/mol, ΔE 8 kcal/mol  (hydrogen transfer between molecules)
2. CC#N.[c-]1ccoc1; barrier 17 kcal/mol, ΔE 13 kcal/mol  (hydrogen transfer between molecules)
3. N#CCC1C=CO[CH-]1; barrier 31 kcal/mol, ΔE 20 kcal/mol  (addition)
4. N#CC/C=C/C=C\[O-]; barrier 35 kcal/mol, ΔE -28 kcal/mol

---

Start: C=C(C)c1ccco1.[CH2-]C#N
1. C[C-](CCC#N)c1ccco1; barrier 9 kcal/mol, ΔE -9 kcal/mol  (addition)
2. C=C(C)c1cc[c-]o1.CC#N; barrier 15 kcal/mol, ΔE 8 kcal/mol  (hydrogen transfer between molecules)
3. C=C([CH2-])c1ccco1.CC#N; barrier 17 kcal/mol, ΔE 6 kcal/mol  (hydrogen transfer between molecules)
4. [CH2-]C(C)(CC#N)c1ccco1; barrier 17 kcal/mol, ΔE 11 kcal/mol  (addition)
5. C=C(C)c1c[c-]co1.CC#N; barrier 18 kcal/mol, ΔE 13 kcal/mol  (hydrogen transfer between molecules)
6. [CH2-]/C(C)=C1/OC=CC1CC#N; barrier 18 kcal/mol, ΔE 8 kcal/mol  (addition)
7. CC#N.[CH-]=C(C)c1ccco1; barrier 22 kcal/mol, ΔE 19 kcal/mol  (hydrogen transfer between molecules)
8. C=C(C)/C([O-])=C/C=C/CC#N; barrier 38 kcal/mol, ΔE -26 kcal/mol